Calculated reactions (gas phase, electronic energies; products apart; closed-shell steps only)

O=C1ON=CC(=[NH:2])C1=[CH2:1]>>O=C1ON=CC2=C1[CH2:1][NH:2]2
formed C1–N2
energy change +17.4 ± 0.6 kcal/mol   activation energy 52.2 ± 0.6 kcal/mol

C=C1C(=N)[CH:1]=[N:2][O:3]C1=O>>C=C1C(=N)[C:1](=[NH:2])[O:3]C1=O
broken C1–H4, N2–O3; formed C1–O3, N2–H4
energy change -38.5 ± 0.6 kcal/mol   activation energy 73.5 ± 0.6 kcal/mol

C=C1C(=N)[CH:1]=[N:2]OC1=O>>C=C1C(=N)[C:1][NH:2]OC1=O
broken C1–H3; formed N2–H3
energy change +31.6 ± 0.7 kcal/mol   activation energy 74.1 ± 0.6 kcal/mol

N=C1C(=[CH2:1])[C:4](=O)[O:3]N=[CH:2]1>>N=C1C(=[C:4]=O)[CH2:1][CH:2]1N=[O:3]
broken O3–C4; formed C1–C2
energy change +43.8 ± 0.7 kcal/mol   activation energy 81.7 ± 0.6 kcal/mol

C=[C:1]1C(=O)ON=C[C:2]1=[NH:3]>>C=[CH:1]C(=O)O/N=C\[C:2]#[N:3]
broken C1–C2, N3–H4; formed C1–H4
energy change +5.0 ± 0.7 kcal/mol   activation energy 107.4 ± 0.6 kcal/mol

CC[CH:1]([SH:2])[N:3]1O[SiH2:4]1>>CC/[CH:1]=[N:3]\O[SiH2:4][SH:2]
broken C1–S2, N3–Si4; formed S2–Si4
energy change -35.6 ± 0.5 kcal/mol   activation energy 13.8 ± 0.5 kcal/mol

CC[CH:1]([SH:2])[N:3]1[SiH2][O:4]1>>CC[C:1](=[S:2])[NH:3][SiH2][OH:4]
broken C1–H5, S2–H6, N3–O4; formed N3–H5, O4–H6
energy change -88.2 ± 0.5 kcal/mol   activation energy 29.2 ± 0.5 kcal/mol

CC[CH:1]([SH:2])[N:3]1[SiH2][O:4]1>>CC/[CH:1]=[N:3]\[SiH2][O:4][SH:2]
broken C1–S2, N3–O4; formed S2–O4
energy change -42.3 ± 0.5 kcal/mol   activation energy 31.9 ± 2.1 kcal/mol

CC/C(N=[S:3])=[C:2](\N)C[CH3:1]>>CC/C(=N/[SH:3])[C:2]1(N)C[CH2:1]1
broken C1–H4; formed C1–C2, S3–H4
energy change +7.0 ± 2.1 kcal/mol   activation energy 50.0 ± 2.1 kcal/mol

CC/C(N=[S:2])=C(/CC)[NH2:1]>>CCC(/C(CC)=N/[SH:2])=[NH:1]
broken N1–H3; formed S2–H3
energy change -9.3 ± 2.1 kcal/mol   activation energy 56.4 ± 2.1 kcal/mol

CC/C(N=[S:3])=[C:2](\N)[CH2:1]C>>CCC1=N[S:3][C@H:1](C)[C@@H:2]1N
broken C1–H4; formed C1–S3, C2–H4
energy change -21.0 ± 2.1 kcal/mol   activation energy 65.1 ± 2.1 kcal/mol

CC/C(N=[S:3])=[C:2](\N)C[CH3:1]>>CCC1=N[S:3][CH2:1]C[CH:2]1N
broken C1–H4; formed C1–S3, C2–H4
energy change -17.8 ± 2.1 kcal/mol   activation energy 75.1 ± 2.1 kcal/mol

CC/C(=C(\N=S)[CH2:2][CH3:3])[NH2:1]>>CCC(C(N=S)=[CH2:2])=[NH:1].[CH4:3]
broken N1–H4, C2–C3; formed C3–H4
energy change +32.5 ± 2.1 kcal/mol   activation energy 75.3 ± 2.1 kcal/mol